Lowest calculated barriers found (electronic energies, gas phase; relative to separate molecules; ±1 kcal/mol)

product, reaction energy, barrier (kcal/mol)

From COC(=O)OP1OO1.N/C=C\C=N/O
CO[C@@](O)(OP1OO1)[C@H](C=N)/C=N\O	3.2	24.1